Computed reactions and their energies (gas phase, electronic energies; ±2 kJ/mol)

reaction, reaction energy (kJ/mol)
O=C=C(Cl)[SiH]1CC1>>O=C1CC[SiH]=C1Cl  -61
O=C=C(Cl)[SiH]1CC1>>ClC#CO[SiH]1CC1  80
O=C=C(Cl)[SiH]1CC1>>O=C=C=[SiH]CCCl  -19
O=C=C(Cl)[SiH]1CC1>>ClC1=C2OCC[SiH]12  157
O=C=C(Cl)[SiH]1CC1>>O=C1[C@H](Cl)[Si@H]2C[C@@H]12  -6